Calculated reactions, lowest barriers found (electronic energies, gas phase; reactants and products apart; closed-shell steps only; machine-learned potential)

Start: C=C1COCC(=O)N1N

| product | reaction energy (kJ/mol) | barrier (kJ/mol) |
|---|---|---|
| C#CCOC/C([O-])=N/[NH3+] | +220 ± 3 | 286 ± 3 |
| CC1=[N+](N)C([O-])=COC1 | +136 ± 3 | 294 ± 3 |
| C=C1COC=C(O)N1N | +97 ± 3 | 312 ± 3 |
| C=C(C=O)N(N)C(C)=O | +7 ± 3 | 383 ± 9 |
| C=C=COC/C(O)=N/N | +173 ± 3 | 400 ± 3 |
| C=C(COC[C]O)N=N | +349 ± 3 | 424 ± 3 |

---

Start: C=NC1=C(C)C(N)CC1

| product | reaction energy (kJ/mol) | barrier (kJ/mol) |
|---|---|---|
| C=C1/C(=N\C)CCC1N | +13 ± 3 | 159 ± 3 |
| N[C@H]1CCC2=NCC[C@H]21 | -56 ± 3 | 310 ± 3 |
| C=N/C(CC)=C(\C)C=N | +50 ± 3 | 420 ± 3 |

---

Start: C/C(CC(N)=O)=C(/Cl)CCO

| product | reaction energy (kJ/mol) | barrier (kJ/mol) |
|---|---|---|
| C/C(CC(=N)O)=C(/Cl)CCO | +57 ± 3 | 206 ± 3 |
| CC(=C=CCO)CC(N)=O.Cl | +129 ± 3 | 237 ± 3 |
| C=C1C[C@](N)(O)[C@]1(Cl)CCO | +129 ± 3 | 280 ± 3 |
| C[C@H]1CC(=O)N[C@]1(Cl)CCO | -57 ± 3 | 338 ± 3 |
| C/C(Cl)=C(\C)CC(N)=O.C=O | +79 ± 3 | 392 ± 3 |

---

Start: C=CC(N)(N)O.OC=C1CC1

| product | reaction energy (kJ/mol) | barrier (kJ/mol) |
|---|---|---|
| CC(C(N)(N)O)C1(C=O)CC1 | -198 ± 3 | 129 ± 3 |
| NC(N)(O)/C=C/C(O)C1CC1 | -140 ± 3 | 380 ± 3 |